Retro-[2+1] cycloaddition: 4 computed examples (gas phase, electronic energies; products apart)

reaction energy, barrier in kJ/mol
CCCC1(S)OC1=O → CCCC(=O)S.[C-]#[O+]: -89 ± 2, 104 ± 2
CC1(N)C(=O)C12NCN2 → CC(N)=C1NCN1.[C-]#[O+]: -124 ± 3, 111 ± 9
CC[C@@H]1C(=O)[C@]1(F)CC → CC/C=C(/F)CC.[C-]#[O+]: -101 ± 3, 126 ± 3
CC(N)(N)C[C@@H]1C(=N)[C@H]1N → CC(N)(N)C/C=C/N.[C-]#[NH+]: 7 ± 3, 154 ± 3